Ring closure (ring of 6), calculated barrier (gas phase, electronic energies; closed-shell steps only; ±0.6 kcal/mol)

(barrier; kcal/mol)
C/C=C(/N)C#CC=O>>CC1OC=C=C=C1N  58
C=C/N=C(/Br)C=N>>BrC1=CNCC=N1  21
C=C/C(C[SiH3])=[O+]\C(C)=O>>CC1=[O+]CC=C(C[SiH3])O1  14
[O-]/C=C\c1ccco1>>C1=C[C-]2C=CC(O1)O2  74
C=NC#C/C=C\C>>CC1C=C=C=NC1  82
C=C=C=C(Br)C1=CC(=S)O1>>S=C1OC2=C(Br)C#CCC12  46
C#C/C(CC=N)=C(F)\C=C\C>>CC1C=C=C(CC=N)C(F)=C1  39